Calculated reactions, lowest barriers found (electronic energies, gas phase; reactants and products apart; ±0.8 kcal/mol)

Reactions of C/N=C/S(C)(=O)=O.CNC
- C/N=C/N(C)C.CS(=O)O: Ea = 18.0 kcal/mol; ΔE -7.8 kcal/mol
- C/N=C/S(C)(=O)(O)N(C)C: Ea = 51.4 kcal/mol; ΔE +50.0 kcal/mol
- CNCN(C)C=S(C)(=O)O: Ea = 86.6 kcal/mol; ΔE +28.6 kcal/mol

---

Reactions of C=NC[N+](=O)[O-].CNC
- C=NC[N+]([O-])(O)N(C)C: Ea = 42.1 kcal/mol; ΔE +20.7 kcal/mol

---

Reactions of C=NCc1ccccc1.CNC
- CN(C)CNCc1ccccc1: Ea = 37.3 kcal/mol; ΔE -18.7 kcal/mol

---

Reactions of C=NCc1cccs1.CNC
- CN(C)CNCc1cccs1: Ea = 36.8 kcal/mol; ΔE -19.5 kcal/mol
- C=NC[C@@H]1C=C[C@@H](N(C)C)S1: Ea = 53.0 kcal/mol; ΔE +0.9 kcal/mol
- C=NCC1=CCC(N(C)C)S1: Ea = 54.6 kcal/mol; ΔE +0.1 kcal/mol
- C=NCC1(N(C)C)CC=CS1: Ea = 92.4 kcal/mol; ΔE -1.6 kcal/mol